Lowest calculated barriers found (gas phase, no zero-point energy; reactants and products apart; closed-shell steps only; machine-learned potential)

reaction, barrier, reaction energy (kJ/mol)
[BH3-][OH+]CP(C)C -> BOCP(C)C.[H][H] | 107 ± 2 | -53 ± 2
[BH3-][OH+]CP(C)C -> [BH3-][OH+]P(=C)(C)C | 206 ± 2 | -13 ± 2
CC(S)COC(C)(O)O -> CC(=O)OCC(C)S.O | 159 ± 3 | -13 ± 3
CC(S)COC(C)(O)O -> CC(=O)O.CC(S)CO | 163 ± 3 | -5 ± 3
CC(S)COC(C)(O)O -> C/C=C/OC(C)(O)O.S | 294 ± 3 | 90 ± 3
CC(S)COC(C)(O)O -> C.CC(O)(O)OCC=S | 382 ± 9 | 101 ± 3
C/N=C/C(C)(Cl)C(=O)CN -> CN[C@@H]1NCC(=O)[C@]1(C)Cl | 219 ± 3 | -36 ± 3
C/N=C/C(C)(Cl)C(=O)CN -> C=N/C=C(\C)C(=O)CN.Cl | 262 ± 3 | 58 ± 3
C/N=C/C(C)(Cl)C(=O)CN -> CN[C@@H]1NCC(=O)[C@@]1(C)Cl | 270 ± 3 | -25 ± 3
C/N=C/C(C)(Cl)C(=O)CN -> C/N=C/C(C)(Cl)/C(O)=C\N | 295 ± 3 | 43 ± 3
BCC(=C)N=C.CC1NCN1P -> C/N=C1/C[BH2-][PH](=[N+]2CNC2C)C1 | 128 ± 4 | -210 ± 4
O=C1COC(=O)C2=C1N2 -> C=O.O=C=C1NC1=C=O | 160 ± 3 | 127 ± 3
O=C1COC(=O)C2=C1N2 -> O=C1OCC(O)=C2N=C12 | 168 ± 3 | 8 ± 3
O=C1COC(=O)C2=C1N2 -> O=C1COC(O)=C2N=C12 | 206 ± 3 | 68 ± 3
BN1CCC1C -> [BH3-][N+]1=CCC1C | 240 ± 2 | 112 ± 2
BN1CCC1C -> B=NCCCC | 272 ± 2 | -30 ± 2
BN1CCC1C -> BNCCC=C | 342 ± 2 | -25 ± 2
BN1CCC1C -> BN1CC1CC | 387 ± 2 | 45 ± 2
BC/C(C)=C(\C)OC=C -> BCC(=C)[C@@]1(C)O[C@H]1C | 213 ± 3 | 12 ± 3
BC/C(C)=C(\C)OC=C -> BCC(C)=C=C.CC=O | 272 ± 3 | 97 ± 3
BC/C(C)=C(\C)OC=C -> BCC(=C)C(C)=O.C=C | 293 ± 3 | 37 ± 3
CN1NCC2C=C21 -> CN1[C]C=CCN1 | 52 ± 2 | -122 ± 2
CN1NCC2C=C21 -> C=N.CN=C1C=C1 | 116 ± 2 | -30 ± 2
CN1NCC2C=C21 -> C[N+]1=NCC2C[C-]21 | 198 ± 3 | -47 ± 2
CC1CC(=N)C=C(Br)C1 -> CC1CC(N)=C=C(Br)C1 | 279 ± 3 | 167 ± 3
CC1CC(=N)C=C(Br)C1 -> N=C1C[C@@H]2C[C@H](Br)[C@H]1C2 | 307 ± 9 | -8 ± 3
CC1CC(=N)C=C(Br)C1 -> CC1C=C(Br)C=C(N)C1 | 315 ± 3 | 15 ± 3
CC1CC(=N)C=C(Br)C1 -> C=C(Br)C=C=N.C=CC | 335 ± 3 | 243 ± 3
CC1CC(=N)C=C(Br)C1 -> CC(C)C/C(Br)=C\C#N | 429 ± 3 | 26 ± 3
C=C1C(C)(C)C1(C)F -> C=C1C(=C)C1(C)C.F | 270 ± 2 | 85 ± 2
C=C1C(C)(C)C1(C)F -> CC1=C(CF)C1(C)C | 296 ± 2 | 48 ± 2
C=C1C(C)(C)C1(C)F -> C#CC(C)(F)C(C)C | 313 ± 9 | -23 ± 2
C=N[C@@](C)(O)C(=C)[C@@H](C)O -> C#N.C/C(O)=C(/C)C(C)O | 186 ± 3 | 17 ± 3
C=N[C@@](C)(O)C(=C)[C@@H](C)O -> C=C(C(C)=O)C(C)O.C=N | 194 ± 3 | 39 ± 3
C=N[C@@](C)(O)C(=C)[C@@H](C)O -> C=C1[C@@H](C)OCN[C@@]1(C)O | 224 ± 3 | -47 ± 3
C=N[C@@](C)(O)C(=C)[C@@H](C)O -> C=NC(=O)C(C)(C)C(C)O | 286 ± 3 | -71 ± 3
C=N[C@@](C)(O)C(=C)[C@@H](C)O -> C.C=NC(=O)C(=C)C(C)O | 370 ± 3 | 16 ± 3
C=N[C@@](C)(O)C(=C)[C@@H](C)O -> C=CC(C)(O)N=C.CC=O | 389 ± 3 | 68 ± 3
C#CC1CP1.C=C=C1CN1N -> C#C[C@@H]1CPC(=C)[C@@]12CN2N | 166 ± 9 | -280 ± 3